Calculated relative energies of isomers, kJ/mol (electronic energies, gas phase; best shapes found; from a machine-learned potential, ±3 kJ/mol)

| isomer | energy |
|---|---|
| BNC(C)Oc1ccccc1 | 0 |
| BNCCOc1ccccc1 | 30 |
| [BH3-][N+](=C)COc1ccccc1 | 166 |
| [BH3-][NH+]1CC1Oc1ccccc1 | 206 |

---

| isomer | energy |
|---|---|
| CC(C)=CC(N)C(C)C | 0 |
| C/C=C(/C)C(N)C(C)C | 1 |
| C=CCCC(N)C(C)C | 17 |
| CC(C)[C@H](N)[C@H]1C[C@H]1C | 34 |

---

| isomer | energy |
|---|---|
| CNC(C)(O)CN | 0 |
| CC(C)(CN)NO | 133 |
| CC(C)(CN)[NH2+][O-] | 193 |

---

| isomer | energy |
|---|---|
| N=C[SiH2]/N=N/CN | 0 |
| N/C=N/N1[SiH2]C1N | 21 |
| N=CNN1[SiH2]C1N | 24 |
| N/[C-]=N/[NH+]1[SiH2]C1N | 213 |